Calculated reaction energies (electronic energies, gas phase; reactants and products apart; machine-learned potential, ±0.8 kcal/mol)

CC1CN=C1S.OC1=NCC1=S
- C[C@@H]1CN([C@@]2(S)CN=C2O)C1=S: ΔE -35.3 kcal/mol  (addition)
- C[C@@H]1CN(S[C@H]2CN=C2O)C1=S: ΔE -28.7 kcal/mol  (addition)
- C[C@@H]1CN=C1S[C@]1(S)CN=C1O: ΔE -22.1 kcal/mol  (addition)
- C[C@@H]1C=N[C@@]1(S)[C@]1(O)NCC1=S: ΔE -12.4 kcal/mol  (addition)
CC[C@@H](C)N[C@](N)(O)NO
- CCC(C)N.NC(=O)NO: ΔE -5.6 kcal/mol
- CCC(C)NC(N)=O.NO: ΔE -8.0 kcal/mol
- CCC(C)NC(=O)NO.N: ΔE -8.7 kcal/mol  (loss of ammonia)